Loss of hydrogen, calculated (electronic energies, gas phase; products apart; closed-shell steps only)

barrier, reaction energy in kJ/mol
CC/C=C(/F)NCC>>C/C=C\C(F)=N\CC.[H][H]  258 ± 2  101 ± 2
C[C@@H]1C[NH2+][BH2-][C@@]1(C)Cl>>C[C@@H]1CNB[C@@]1(C)Cl.[H][H]  181 ± 2  5 ± 2
C/C=C1\CCC(O)C1>>C/C=C1\CCC(=O)C1.[H][H]  369 ± 2  85 ± 1
CC/C(C=S)=C\S>>CC=C(C=S)C=S.[H][H]  248 ± 2  158 ± 2
N/C=C\O>>N=CC=O.[H][H]  310 ± 1  117 ± 1
N#CC/C=C/N>>N#C/C=C\C=N.[H][H]  396 ± 2  134 ± 2
CNCNCC(C)(C)C>>CN/C=N\CC(C)(C)C.[H][H]  314 ± 3  98 ± 3
CC/C=C\N>>C/C=C\C=N.[H][H]  277 ± 1  131 ± 2
CC1SCNC=C1S>>CC1SCN=CC1=S.[H][H]  349 ± 2  127 ± 2
CC/C(O)=C\PC>>CCC(=O)/C=P/C.[H][H]  304 ± 2  105 ± 2